[R]C1C=CCC1 with vinyl alcohol (addition): calculated barriers against R (gas phase, electronic energies; relative to separate molecules; lowest routes found; ±0.7 kcal/mol)

R = acetamido: C=CO.CC(=O)NC1C=CCC1 → CC(=O)NC1=C[C@@H]([C@H](C)O)CC1

| R | barrier (kcal/mol) | reaction energy (kcal/mol) |
|---|---|---|
| amino | 39 | -32 |
| trifluoromethoxy | 41 | -23 |
| cyclopropyl | 38 | -27 |
| hydroxymethyl | 40 | -24 |
| fluoromethyl | 39 | -25 |
| 2-thienyl | 37 | -31 |
| acetamido | 39 | -28 |
| dimethylamino | 39 | -32 |